Calculated relative energies of isomers, kJ/mol (electronic energies, gas phase; best shapes found; ±3 kJ/mol)

| isomer | energy |
|---|---|
| C/C(=C/O)[C@]1(NN)O[C@H]1O | 0 |
| C[C@]1([C@]2(NN)O[C@@H]2O)CO1 | 59 |
| C[C@H]1COO[C@@H](O)/C1=N\N | 144 |
| CC1=C(NN)C(O)OOC1 | 179 |
| C/C(COO)=C(/C=O)NN | 231 |

| isomer | energy |
|---|---|
| C=C1CCCCC1(C)Br | 0 |
| C=CCC(C)(Br)C(=C)C | 93 |
| C#CC(C)(Br)CCCC | 155 |